Loss of formic acid: 5 computed examples (gas phase, no zero-point energy; closed-shell steps only)

barrier in kcal/mol
O=COC(O)OO>>O=CO.O=COO  16.4 ± 0.3
C=C(CC)CCOCO>>C=C(CC)CC.O=CO  91.8 ± 2.0
O=C(O)C/C=C/CS>>C=CC1CS1.O=CO  79.3 ± 0.6
C=CCOC(O)F>>C=CCF.O=CO  53.2 ± 0.5
C=NC(C)(N)C(O)O>>C/N=C(\C)N.O=CO  43.0 ± 0.6